[R]C(O)=CC(=O)CCF ([1,5] hydrogen shift): computed barriers against R (electronic energies, gas phase; lowest routes found; machine-learned potential, ±0.03 eV)

R = 4-pyridyl: O=C(/C=C(\O)c1ccncc1)CCF → O=C(/C=C(\O)CCF)c1ccncc1

barrier, reaction energy (eV)
- fluoro  0.03  -0.40
- difluoromethyl  0.16  -0.03
- H  0.17  0.02
- aminomethyl  0.18  -0.04
- 4-pyridyl  0.21  0.02